Computed reactions and their energies (electronic energies, gas phase; products apart; machine-learned potential, ±0.02 eV)

reaction, reaction energy (eV)
C=C(O)C(C)(C)NS>>CC(=O)C(C)(C)NS,-0.43
C#CCN(C)CO>>C#CCNC.C=O,0.84
C#CCN(C)CO>>C=C1CN(C)CO1,-1.14
C#CCN(C)CO>>CN1CC=COC1,-1.22